Calculated start, saddle point and product (gas phase, electronic energies; from a machine-learned potential, ±2 kJ/mol)

C=C1C/C1=C/C(C)Cl → C/C=C/C1=C(CCl)C1 ([1,5] shift of a group)

Start (Å)
C -2.61 -0.17 -0.97
C -1.66 -0.85 -0.34
C -1.18 -2.17 0.17
C -0.40 -0.91 0.30
C 0.70 -0.31 0.73
C 0.94 1.15 0.52
C 2.21 1.44 -0.24
Cl 1.04 1.95 2.14
H -3.51 -0.67 -1.31
H -2.51 0.89 -1.15
H -1.65 -2.57 1.06
H -0.85 -2.92 -0.54
H 1.48 -0.86 1.25
H 0.08 1.60 0.03
H 2.14 1.00 -1.24
H 2.37 2.52 -0.34
H 3.07 1.01 0.27

Saddle point (Å), 158 kJ/mol above the start
C -2.24 0.26 -0.24
C -1.55 -0.89 -0.44
C -1.22 -2.27 0.10
C -0.24 -1.28 -0.41
C 0.95 -0.65 -0.11
C 1.01 0.71 -0.30
C 2.16 1.54 0.14
Cl -0.74 1.65 1.31
H -3.14 0.29 0.36
H -2.04 1.12 -0.86
H -1.23 -2.49 1.17
H -1.51 -3.09 -0.54
H 1.72 -1.17 0.44
H 0.32 1.16 -1.00
H 2.88 1.63 -0.68
H 1.83 2.53 0.42
H 2.67 1.08 0.99

Product (Å), +19 kJ/mol from the start
C -2.68 0.37 -0.22
C -1.62 -0.60 0.08
C -1.30 -1.97 0.62
C -0.35 -0.88 0.16
C 1.03 -0.50 0.06
C 1.41 0.76 -0.20
C 2.83 1.20 -0.30
Cl -2.60 1.79 0.88
H -3.67 -0.06 -0.10
H -2.58 0.77 -1.23
H -1.39 -2.16 1.69
H -1.45 -2.84 -0.01
H 1.77 -1.27 0.23
H 0.65 1.52 -0.34
H 3.04 1.62 -1.29
H 3.05 1.98 0.43
H 3.52 0.37 -0.13

Bond lengths, start to saddle to product (Å; atoms in order): C6–Cl8 1.81, 2.56, 4.28; C1–Cl8 5.24, 2.56, 1.80


CC/N=C(\CO)NC → CCN/C(CO)=N/C ([1,3] hydrogen shift)

Start (Å)
C -2.86 0.35 -1.49
C -1.35 0.43 -1.34
N -0.97 -0.03 -0.00
C 0.25 -0.20 0.28
C 1.45 0.06 -0.60
O 2.40 -1.00 -0.53
N 0.58 -0.78 1.52
C 1.56 -0.09 2.35
H -3.17 0.69 -2.47
H -3.20 -0.68 -1.35
H -3.34 0.97 -0.73
H -0.88 -0.18 -2.11
H -1.02 1.46 -1.49
H 1.13 0.18 -1.63
H 1.93 0.99 -0.28
H 2.08 -1.62 0.13
H -0.28 -0.97 2.01
H 1.72 -0.68 3.25
H 1.24 0.91 2.64
H 2.51 -0.02 1.82

Saddle point (Å), 179 kJ/mol above the start
C -2.88 0.00 -1.16
C -1.45 0.50 -1.27
N -0.81 0.42 0.03
C 0.45 0.09 0.26
C 1.61 0.29 -0.68
O 2.60 -0.71 -0.57
N 0.48 -0.46 1.47
C 1.59 -0.35 2.39
H -3.39 0.08 -2.12
H -2.90 -1.04 -0.85
H -3.43 0.59 -0.43
H -0.91 -0.10 -2.01
H -1.45 1.53 -1.62
H 1.23 0.36 -1.70
H 2.09 1.24 -0.45
H 2.16 -1.56 -0.47
H -0.83 -0.12 1.26
H 1.57 -1.20 3.08
H 1.52 0.56 2.99
H 2.54 -0.35 1.87

Product (Å), +6 kJ/mol from the start
C -2.84 -0.21 -1.32
C -1.35 -0.36 -1.09
N -1.00 0.10 0.25
C 0.35 0.15 0.63
C 1.27 0.89 -0.32
O 2.22 0.04 -0.94
N 0.68 -0.36 1.75
C 2.03 -0.21 2.25
H -3.12 -0.57 -2.31
H -3.40 -0.78 -0.58
H -3.13 0.84 -1.23
H -1.06 -1.41 -1.24
H -0.80 0.23 -1.82
H 0.69 1.43 -1.06
H 1.85 1.62 0.24
H 1.76 -0.67 -1.39
H -1.51 -0.40 0.96
H 2.42 -1.20 2.47
H 1.99 0.34 3.19
H 2.72 0.28 1.57

Changing bonds at start, saddle and product (Å; atoms numbered as listed): N7–H17 1.01, 1.37, 2.32; N3–H17 2.33, 1.34, 1.01